[1,4] hydrogen shift: 12 computed examples (electronic energies, gas phase; closed-shell steps only)

(reaction energy, barrier; kJ/mol)
C=CC(N)CN(C)C=C → C=CC(N)C[N+](=C)[CH-]C: 105 ± 3, 211 ± 3
CN1CC(=S)NCC1=C=O → C[N+]1=C(C=O)CN=C([S-])C1: 96 ± 3, 250 ± 4
CP(C)/C=C/C[SiH3] → C=P(C)=CCC[SiH3]: 158 ± 2, 333 ± 2
C=C1CCCN1CC → CC[N+]1=C(C)CC[CH-]1: 133 ± 2, 336 ± 2
CCO/C(CC)=C(\C)C#CN → C/C=C(OCC)\C(C)=C\[C]N: 71 ± 3, 239 ± 3
CCC(=S)/C(C)=N\O → CCC([S-])C(C)=[N+]=O: 168 ± 9, 212 ± 9
CC1[BH-](C=O)C1C#[O+] → CC1[BH-](C#[O+])C1C=O: -77 ± 2, 76 ± 2
C[N+](C)=C1CC1CN → CN(C)C1=CC1C[NH3+]: 81 ± 2, 87 ± 3
C=C=C1SCCCN1O → C=CC1=[N+]([O-])CCCS1: -88 ± 3, 76 ± 3
NC1=C/C(=C(/O)S)N1 → NC1=[NH+]/C(=C(\O)[S-])C1: 4 ± 2, 151 ± 2
C=C=C(N)C1=NCC1 → C=C=C([NH-])C1=[NH+]CC1: 160 ± 2, 180 ± 2
C=C1C(ON)CN1N → CC1=[N+]([NH-])CC1ON: 27 ± 2, 205 ± 2